Calculated reaction path (gas phase, no zero-point energy; ±0.7 kcal/mol)

C=C(P)OC#CCC#CC → C=C=P.CC#CCC=C=O

19
reactant, positions in Å
C 3.914 -1.430 1.579
C 2.733 -0.982 1.154
P 1.253 -1.042 2.215
O 2.696 -0.526 -0.172
C 1.673 0.191 -0.560
C 0.768 0.855 -0.989
C -0.355 1.658 -1.483
C -1.660 1.053 -1.195
C -2.736 0.565 -0.960
C -4.045 -0.021 -0.684
H 4.782 -1.401 0.938
H 4.002 -1.833 2.574
H 0.366 -1.527 1.228
H 0.845 0.297 2.030
H -0.315 2.654 -1.040
H -0.251 1.793 -2.560
H -4.244 -0.852 -1.358
H -4.832 0.720 -0.817
H -4.097 -0.391 0.338

19
transition state, 32.1 kcal/mol above the reactant
C 3.741 -1.665 1.276
C 2.579 -1.076 1.068
P 1.068 -0.675 1.828
O 2.810 -0.356 -0.596
C 1.892 0.400 -0.914
C 0.815 0.996 -0.642
C -0.350 1.809 -1.068
C -1.623 1.123 -0.827
C -2.661 0.554 -0.601
C -3.922 -0.133 -0.334
H 4.525 -1.630 0.535
H 3.909 -2.207 2.196
H 0.298 -1.651 1.151
H 0.774 0.439 0.625
H -0.354 2.766 -0.544
H -0.244 2.030 -2.129
H -4.055 -0.973 -1.014
H -4.763 0.544 -0.461
H -3.942 -0.515 0.685

19
product, -11.7 kcal/mol relative to the reactant
C 3.687 -2.019 1.675
C 2.481 -1.716 2.082
P 1.036 -1.202 2.670
O 2.772 -0.069 -0.853
C 1.827 0.545 -0.563
C 0.764 1.250 -0.256
C -0.190 1.761 -1.310
C -1.532 1.189 -1.168
C -2.629 0.711 -1.024
C -3.957 0.127 -0.850
H 4.084 -1.597 0.761
H 4.304 -2.712 2.233
H 0.260 -2.191 2.010
H 0.568 1.403 0.794
H -0.257 2.849 -1.247
H 0.200 1.532 -2.301
H -4.124 -0.669 -1.572
H -4.731 0.880 -0.988
H -4.063 -0.292 0.148

Bond lengths, start to saddle to product (Å; atoms in order): C2-O4 1.40, 1.83, 3.38; P3-H14 1.41, 1.67, 3.24; C6-H14 3.07, 1.38, 1.08